Computed reactions, easiest found (electronic energies, gas phase; reactants and products apart; from a machine-learned potential, ±3 kJ/mol)

C#CC(=N)Cl.C=NC(F)CF

| product | barrier (kJ/mol) | reaction energy (kJ/mol) | kind |
|---|---|---|---|
| C=[N+](C=C=C([NH-])Cl)C(F)CF | 107 | +85 | addition |
| N=C(Cl)/C=C/C/N=C(\F)CF | 134 | -201 | addition |
| C=C(C/N=C(\F)CF)C(=N)Cl | 134 | -202 | addition |
| FCC(F)N1CC=C=C(Cl)N1 | 154 | +52 | [4+2] cycloaddition |
| C#CC(N)(Cl)C/N=C(\F)CF | 165 | -109 | addition |

C[Si@@H](N)[C@@](O)(Cl)C1CC1

| product | barrier (kJ/mol) | reaction energy (kJ/mol) | kind |
|---|---|---|---|
| C[SiH](N)C(=O)C1CC1.Cl | 81 | +51 | loss of hydrogen chloride |
| C[C@](O)(C1CC1)[Si@@H](N)Cl | 109 | -100 |  |
| C[Si@@](N)(Cl)[C@@H](O)C1CC1 | 128 | -148 |  |

N/C=C1/CNC(=C=O)C1=O

| product | barrier (kJ/mol) | reaction energy (kJ/mol) | kind |
|---|---|---|---|
| N=CC1=C(O)C(=C=O)NC1 | 54 | +43 | [1,5] hydrogen shift |
| N/C=C1/CN2C(=O)C2C1=O | 271 | +34 |  |